Calculated reactions, lowest barriers found (electronic energies, gas phase; relative to separate molecules; products apart, ions in contact; closed-shell steps only)

reaction, barrier, reaction energy (kcal/mol)
COC1=C[C@H]([SiH3])[C@H](C)O1 >> COC(=O)/C=C\C(C)[SiH3]  40 ± 1  -18 ± 1
COC1=C[C@H]([SiH3])[C@H](C)O1 >> COC(=O)[C@H]1[C@@H](C)[C@H]1[SiH3]  46 ± 2  -14 ± 1
COC1=C[C@H]([SiH3])[C@H](C)O1 >> CC/C([SiH3])=C\C(=O)OC  57 ± 1  -17 ± 1
COC1=C[C@H]([SiH3])[C@H](C)O1 >> C=CC([SiH3])CC(=O)OC  65 ± 1  -15 ± 1
COC1=C[C@H]([SiH3])[C@H](C)O1 >> COC1=[O+][C-](C)C([SiH3])C1  69 ± 1  46 ± 2
COC1=C[C@H]([SiH3])[C@H](C)O1 >> C/C=C(\[SiH3])CC(=O)OC  75 ± 1  -18 ± 1
C=CC1CCON1C(=O)OC >> CO/C1=N\OCC/C=C/CO1  48 ± 1  39 ± 1
C=CC1CCON1C(=O)OC >> C=C=CCCO/N=C(/O)OC  70 ± 1  42 ± 1
C=CC1CCON1C(=O)OC >> C=[C-]C1CCO[NH+]1C(=O)OC  82 ± 1  81 ± 1
CO/C([O-])=C\C(=O)CS >> COC(=O)/C=C(\O)C[S-]  4 ± 1  -1 ± 1
CO/C([O-])=C\C(=O)CS >> CO/C([O-])=C\C(O)=C/S  53 ± 1  17 ± 1
CO/C([O-])=C\C(=O)CS >> COC(=O)C=C=O.C[S-]  64 ± 1  35 ± 1
CO/C([O-])=C\C(=O)CS >> CO/C(=C\C(=O)[O-])CS  67 ± 1  14 ± 1
C1=C[SiH2]NN=1.ClCC1=NN1 >> N=C(CCl)[N-]C1=C[SiH2][NH+]=N1  1 ± 2  -87 ± 2
C1=C[SiH2]NN=1.ClCC1=NN1 >> ClCC1=NC2=NN[SiH2]C2N1  10 ± 2  -137 ± 1
CC(CCl)C1=CC[SiH2]C1 >> C=C[C@]1([C@H](C)CCl)C[SiH2]1  59 ± 1  35 ± 1
CC(CCl)C1=CC[SiH2]C1 >> C=C(C)C1=CC[SiH2]C1.Cl  59 ± 1  13 ± 1
CC(CCl)C1=CC[SiH2]C1 >> C[C@H](CCl)[C@]12CC[Si@H]1C2  68 ± 1  30 ± 1
CC(CCl)C1=CC[SiH2]C1 >> C=C(/C=C\[SiH3])C(C)CCl  82 ± 1  26 ± 1
CC(CCl)C1=CC[SiH2]C1 >> C=C/C(=C\[SiH3])C(C)CCl  85 ± 1  25 ± 1
C=C(C)OPC.C=CC#CC1=COO1 >> CPOC1(C)CCC=C=C1C1=COO1  29 ± 2  -17 ± 1
C=C(C)OPC.C=CC#CC1=COO1 >> C=CC1=C=C2OO[C@H]2[C@](C)(OPC)C1  32 ± 1  -16 ± 1
[BH3-]OC(=[NH2+])CCCl >> BOC(N)CCCl  22 ± 1  -14 ± 1
[BH3-]OC(=[NH2+])CCCl >> [BH3-][OH+]C(=N)CCCl  53 ± 1  24 ± 1
[BH3-]OC(=[NH2+])CCCl >> C=C.[BH3-]OC(=[NH2+])Cl  82 ± 1  31 ± 1
[BH3-]OC(=[NH2+])CCCl >> CCCl.NC1=[O+][BH2-]1  90 ± 1  17 ± 1
[BH3-]OC(=[NH2+])CCCl >> B.CCCl.N=C=O  100 ± 1  41 ± 1
C[O+](CCCO)[B-](F)(F)F >> C=CC[O+](C)[B-](F)(F)F.O  70 ± 1  15 ± 1
C[O+](CCCO)[B-](F)(F)F >> C.OCC/C=[O+]\[B-](F)(F)F  89 ± 1  4 ± 1
C[O+](CCCO)[B-](F)(F)F >> C.OCC/C=[O+]/[B-](F)(F)F  94 ± 1  4 ± 1
C[O+](CCCO)[B-](F)(F)F >> COC(CCO)B(F)F.F  94 ± 1  50 ± 1
C[O+](CCCO)[B-](F)(F)F >> C=O.CC[O+](C)[B-](F)(F)F  96 ± 1  20 ± 1